[1,5] hydrogen shift, calculated barrier and reaction energy (electronic energies, gas phase; closed-shell steps only)

(barrier, reaction energy; eV)
CC(C)/C=C1/CCN=C1F | CC(C)CC1=C(F)N=CC1 | 3.34 ± 0.03 | 0.09 ± 0.03
CS[C@@H]1C2=C1N=C(C)[C@H](C)C2 | CS[C@@H]1C2=C[C@@H](C)[C@@H](C)N=C21 | 2.00 ± 0.03 | 0.32 ± 0.03
CONC(=O)/C=C(\C)O | C=C(O)/C=C(\O)NOC | 1.51 ± 0.03 | 0.72 ± 0.03
N#C/C(F)=C1\CN1 | N=C=C(F)C1=CN1 | 3.70 ± 0.02 | 2.43 ± 0.02
C=CCC(=O)[O-] | [CH-]=CCC(=O)O | 2.90 ± 0.01 | 2.09 ± 0.01
COC1=CC=CC1 | COC1=CCC=C1 | 1.47 ± 0.01 | -0.02 ± 0.01
C/C=C\C1=C(N)CC1 | CC/C=C1/CCC1=N | 1.47 ± 0.02 | -0.07 ± 0.02
CC1=CNNC(C)C1=C(C)C | C=C(C)C1=C(C)CNNC1C | 3.21 ± 0.04 | 0.01 ± 0.03
C=C1C=C(O)NC1 | CC1=CC(O)=NC1 | 3.28 ± 0.02 | -0.69 ± 0.02
C=C/N=C(\C=O)CC | C=C=N/C(=C\O)CC | 1.76 ± 0.03 | 0.31 ± 0.02
C=C=C(C)C(=O)SC=O | C#C/C(C)=C(\O)SC=O | 2.16 ± 0.03 | 0.68 ± 0.03
CC#C/C(CN)=N\CC | CC=C=C(CN)/N=C\C | 1.99 ± 0.03 | 0.23 ± 0.03
C/C=C(/C=C/[SiH3])OC=N | C=C/C(=C\C[SiH3])OC=N | 3.28 ± 0.03 | 0.16 ± 0.03